Calculated reaction energies (gas phase, electronic energies; reactants and products apart; closed-shell steps only; from a machine-learned potential, ±0.7 kcal/mol)

C1=CC2=[O+]CCC2C=C1
→ c1ccc2c(c1)CC[OH+]2: energy change 6 kcal/mol

C[C@H]1C[C@](C)(N(C)C)[C@@H]1C
→ C=CC(C)C(C)(C)N(C)C: energy change 2 kcal/mol

N/C=C\C#CC(=O)O
→ N=CC=C=CC(=O)O: energy change 1 kcal/mol  ([1,5] hydrogen shift)

C=CC(C)=C=C=CO
→ CC1=CCC1=C=CO: energy change 3 kcal/mol  (ring closure (ring of 4))
→ C=CC(C)C#CC=O: energy change -7 kcal/mol  ([1,5] hydrogen shift)
→ C/C=C(/C)C#C[C]O: energy change 32 kcal/mol  ([1,6] hydrogen shift)
→ C=C=C(C)C#CCO: energy change 12 kcal/mol  ([1,5] hydrogen shift)

COC(F)(C(C)=O)/C(O)=N/O
→ CO[C@]1(F)C(=O)N(O)[C@]1(C)O: energy change 2 kcal/mol
→ CO[C@]1(F)C(O)=[N+]([O-])[C@]1(C)O: energy change 17 kcal/mol
→ CC(=O)/C(F)=C(\O)N=O.CO: energy change 38 kcal/mol  (loss of methanol)

C#C/C(O)=C/C.C=CC(O)=C=N
→ C#C[C@]1(O)[C@@H](C)C(=N)[C@@]1(O)C=C: energy change -30 kcal/mol  ([2+2] cycloaddition)

CCCCC1=C=NOCC1
→ C=C(C#N)CCCC.C=O: energy change -56 kcal/mol  (retro-[4+2] cycloaddition)

CNC(C)(O)C#CC(C)=O
→ CC(=O)C#CC(C)=O.CN: energy change 12 kcal/mol  (loss of methylamine)
→ C#CC(C)=O.CNC(C)=O: energy change -3 kcal/mol
→ C/N=C(/C)C#CC(C)=O.O: energy change 7 kcal/mol  (loss of water)
→ C=C(O)C#CC(C)(O)NC: energy change 11 kcal/mol  ([1,3] hydrogen shift)
→ CNC1(O)CC1=C=C(C)O: energy change 29 kcal/mol